Calculated relative energies of isomers, kJ/mol (gas phase, no zero-point energy; best shapes found; from a machine-learned potential, ±3 kJ/mol)

| isomer | energy |
|---|---|
| CN/N=C/c1cccs1 | 0 |
| C/N=N/Cc1cccs1 | 21 |
| C[N-]/[NH+]=C\c1cccs1 | 76 |
| C/N=N/C=C1/CC=CS1 | 77 |
| C=NN1CC12CC=CS2 | 160 |

| isomer | energy |
|---|---|
| N=C1NCCC1N | 0 |
| N#CC(N)CCN | 32 |
| N#C[C-](N)CC[NH3+] | 259 |